Lowest calculated barriers found (electronic energies, gas phase; products apart; closed-shell steps only)

C[C@@H]1[C@@H](F)CON2CN[C@H]12
→ C=[NH+][C@H]1[N-]OC[C@H](F)[C@H]1C: barrier 41 ± 1 kcal/mol   energy change 37 ± 2 kcal/mol  (ring opening)
→ C[C@@H](C1=NCN1)[C@@H](F)CO: barrier 55 ± 2 kcal/mol   energy change -35 ± 1 kcal/mol

* * *

CCCCC(=O)COC
→ C=C(O)COC.C=CC: barrier 62 ± 1 kcal/mol   energy change 33 ± 1 kcal/mol  (loss of propene)
→ C=C(O)CCCC.C=O: barrier 62 ± 1 kcal/mol   energy change 18 ± 1 kcal/mol  (loss of formaldehyde)
→ CCCC/C(O)=C\OC: barrier 69 ± 1 kcal/mol   energy change 11 ± 1 kcal/mol  ([1,3] hydrogen shift)
→ CCC/C=C(/O)COC: barrier 70 ± 1 kcal/mol   energy change 12 ± 1 kcal/mol  ([1,3] hydrogen shift)
→ C.CCCCC(=O)C=O: barrier 90 ± 2 kcal/mol   energy change 2 ± 1 kcal/mol  (loss of methane)

* * *

CN(C)/C=C(\C=C=O)ON
→ CN(C)C1C(=O)C=C1ON: barrier 28 ± 1 kcal/mol   energy change -4 ± 1 kcal/mol  (ring closure (ring of 4))